Calculated reaction path (gas phase, no zero-point energy; ±2 kJ/mol)

[BH3-][O+]=C=C(C)CCO → BO/C=C(/C)CCO ([1,3] hydrogen shift)

19
reactant, positions in Å
C -0.4 0.5 -0.7
C -0.4 1.5 -1.8
C 0.2 -0.6 -0.9
O 0.8 -1.7 -1.1
C -1.1 0.8 0.6
C -1.0 -0.4 1.6
O -1.7 -0.1 2.8
H 0.1 1.2 -2.7
H -1.4 1.7 -2.1
H 0.1 2.4 -1.4
H -2.1 1.1 0.4
H -0.6 1.7 1.1
H -0.0 -0.7 1.8
H -1.6 -1.2 1.2
H -1.1 0.5 3.3
B 2.5 -1.8 -0.5
H 2.4 -1.8 0.6
H 2.9 -0.8 -1.0
H 2.8 -2.8 -1.1

19
transition state, 42 kJ/mol above the reactant
C -0.0 0.4 -0.4
C 0.2 1.5 -1.4
C 0.5 -0.8 -0.4
O 0.8 -1.9 -0.2
C -1.1 0.7 0.7
C -1.3 -0.4 1.7
O -2.2 -0.1 2.7
H 1.0 1.2 -2.1
H -0.7 1.8 -1.9
H 0.6 2.4 -0.8
H -2.0 0.9 0.2
H -0.7 1.6 1.2
H -0.3 -0.7 2.2
H -1.6 -1.3 1.2
H -1.9 0.6 3.2
B 2.2 -1.6 -1.4
H 3.1 -1.6 -0.6
H 1.8 -0.6 -1.8
H 2.0 -2.6 -2.1

19
product, -215 kJ/mol relative to the reactant
C -0.1 0.6 -0.6
C -0.3 1.8 -1.6
C 0.8 -0.3 -1.0
O 1.1 -1.4 -0.2
C -0.8 0.7 0.7
C -0.8 -0.5 1.6
O -1.7 -0.3 2.7
H 0.3 1.7 -2.5
H -1.4 1.8 -1.9
H -0.1 2.7 -1.1
H -1.9 0.9 0.4
H -0.5 1.6 1.2
H 0.2 -0.7 2.0
H -1.1 -1.4 1.1
H -1.3 0.4 3.3
B 2.0 -2.3 -0.6
H 2.3 -3.2 0.1
H 1.3 -0.3 -2.0
H 2.5 -2.2 -1.7

Changing bonds at start, saddle and product (Å; atoms numbered as listed): B16–H18 1.20, 1.22, 2.53; C3–H18 2.70, 1.96, 1.08


C=C(C)C(O)/C=C\C → C=C1C[C@@H](C)C[C@H]1O

20
reactant, positions in Å
C 1.8 1.2 0.1
C 0.7 0.8 -0.6
C -0.1 1.7 -1.5
C 0.4 -0.7 -0.6
O 0.6 -1.2 -2.0
C -1.0 -0.9 -0.3
C -1.5 -1.0 0.9
C -0.7 -0.9 2.2
H 2.0 2.3 0.1
H 2.4 0.5 0.7
H 0.3 2.7 -1.5
H -0.2 1.3 -2.5
H -1.1 1.7 -1.1
H 1.1 -1.2 0.1
H 1.5 -1.1 -2.2
H -1.7 -1.0 -1.1
H -2.6 -1.2 1.0
H -1.0 -1.8 2.9
H -1.0 -0.0 2.7
H 0.3 -0.9 2.1

20
transition state, 278 kJ/mol above the reactant
C 1.9 1.1 0.2
C 0.9 0.7 -0.6
C 0.0 1.6 -1.3
C 0.5 -0.7 -0.7
O 0.6 -1.2 -2.1
C -1.1 -0.7 -0.5
C -1.5 -1.0 0.9
C -0.8 -0.5 2.1
H 2.2 2.1 0.3
H 2.5 0.4 0.7
H -0.0 2.7 -1.1
H -0.3 1.4 -2.3
H -1.2 0.5 -0.7
H 1.0 -1.3 -0.0
H 1.5 -1.1 -2.3
H -1.6 -1.2 -1.2
H -2.5 -1.3 1.0
H -1.1 -1.1 3.0
H -1.0 0.5 2.3
H 0.3 -0.6 2.0

20
product, -63 kJ/mol relative to the reactant
C 0.9 0.5 0.6
C 0.9 0.4 -0.9
C 1.6 1.2 -1.7
C -0.0 -0.7 -1.3
O -0.6 -0.6 -2.6
C -1.1 -0.6 -0.2
C -0.3 -0.4 1.1
C -1.1 0.2 2.2
H 0.8 1.5 1.0
H 1.9 0.1 1.1
H 2.2 2.0 -1.4
H 1.4 1.1 -2.8
H -1.7 0.2 -0.4
H 0.5 -1.7 -1.1
H 0.1 -0.8 -3.2
H -1.7 -1.5 -0.1
H 0.1 -1.4 1.4
H -1.9 -0.5 2.5
H -1.4 1.2 2.0
H -0.5 0.2 3.1

Changing bonds at start, saddle and product (Å; atoms numbered as listed): C3–H13 1.09, 1.81, 3.68; C1–C7 4.09, 4.08, 1.55; C6–H13 2.78, 1.21, 1.09